Loss of water, calculated barrier (gas phase, electronic energies; closed-shell steps only; ±3 kJ/mol)

(barrier; kJ/mol)
- O/C=C1/C/C1=N/O → C=C(C#N)C=O.O: 114
- O=C(O)C(S)SCO → O.O=C1OCSC1S: 213
- C/N=N/C(C)(CO)CO → CCC(C=O)/N=N/C.O: 378
- CCOCC(C)(O)C(C)=O → CCO/C=C(\C)C(C)=O.O: 317
- C[C@](O)(CO)[C@@H]1C(=S)[C@H]1N → C/C(CO)=C1/C(=S)C1N.O: 249
- CC(C)(C)C(C)(O)CCl → C/C(=C\Cl)C(C)(C)C.O: 289